Computed reactions, easiest found (electronic energies, gas phase; reactants and products apart; closed-shell steps only)

Start: CCC1COC=C1N=N
* CC[C@H]1C[C@]1(C=O)N=N, ΔE 6.6 ± 0.6 kcal/mol, Ea = 46.4 ± 0.6 kcal/mol  ([1,3] shift of a group)
* CC/C(C)=C(/C=O)N=N, ΔE 1.9 ± 0.6 kcal/mol, Ea = 66.0 ± 0.6 kcal/mol

Start: C=NCC(=O)/C(Cl)=C(/C)Cl
* C=NCC(C)(Cl)C(Cl)=C=O, ΔE 3.6 ± 0.7 kcal/mol, Ea = 45.1 ± 0.7 kcal/mol  ([3,3] sigmatropic shift)
* C/C(Cl)=C(\Cl)C1C=NCO1, ΔE -8.3 ± 0.7 kcal/mol, Ea = 55.0 ± 0.7 kcal/mol
* C=N/C=C(O)\C(Cl)=C(\C)Cl, ΔE 3.5 ± 0.7 kcal/mol, Ea = 63.7 ± 0.7 kcal/mol  ([1,3] hydrogen shift)
* C=C=C(Cl)C(=O)CN=C.Cl, ΔE 29.3 ± 0.7 kcal/mol, Ea = 72.1 ± 0.7 kcal/mol  (loss of hydrogen chloride)

Start: CC(Cl)c1ccc(C(F)(F)F)cc1.[N-]=[N+]=N
* C[C@H](Cl)[C@@]12C=CC(C(F)(F)F)=C[C@@H]1NN=N2, ΔE 7.4 ± 1.1 kcal/mol, Ea = 35.6 ± 1.1 kcal/mol  (cycloaddition)
* C[C@H](Cl)C1=CC[C@@](N=[N+]=[N-])(C(F)(F)F)C=C1, ΔE 14.6 ± 1.1 kcal/mol, Ea = 46.3 ± 1.2 kcal/mol  (addition)

Start: NC(=O)CC(F)Cl
* N=C(O)CC(F)Cl, ΔE 12.1 ± 0.5 kcal/mol, Ea = 46.7 ± 0.5 kcal/mol  ([1,3] hydrogen shift)
* Cl.NC(=O)/C=C/F, ΔE 19.1 ± 0.5 kcal/mol, Ea = 56.2 ± 0.5 kcal/mol  (loss of hydrogen chloride)
* N/C(O)=C\C(F)Cl, ΔE 21.9 ± 0.5 kcal/mol, Ea = 61.8 ± 0.5 kcal/mol  ([1,3] hydrogen shift)
* F.NC(=O)/C=C/Cl, ΔE 14.1 ± 0.5 kcal/mol, Ea = 63.3 ± 0.5 kcal/mol  (loss of hydrogen fluoride)
* C=CF.NC(=O)Cl, ΔE 24.0 ± 0.5 kcal/mol, Ea = 69.4 ± 0.5 kcal/mol
* C=CCl.NC(=O)F, ΔE 16.4 ± 0.5 kcal/mol, Ea = 73.6 ± 0.5 kcal/mol
* NC(=O)C(F)CCl, ΔE 1.0 ± 0.5 kcal/mol, Ea = 83.6 ± 0.5 kcal/mol
* CC(F)Cl.N=C=O, ΔE 14.3 ± 0.5 kcal/mol, Ea = 85.6 ± 0.5 kcal/mol  (loss of isocyanic acid)

Start: SC(Cl)Cc1ccc(Cl)cc1
* Cl.S=CCc1ccc(Cl)cc1, ΔE 16.0 ± 0.8 kcal/mol, Ea = 42.8 ± 0.8 kcal/mol  (loss of hydrogen chloride)
* Cl.S/C=C/c1ccc(Cl)cc1, ΔE 13.9 ± 0.8 kcal/mol, Ea = 47.6 ± 0.8 kcal/mol  (loss of hydrogen chloride)
* C=C1C=CC(Cl)=CC1.S=CCl, ΔE 53.4 ± 0.8 kcal/mol, Ea = 60.7 ± 0.8 kcal/mol
* ClC1=CC[C@]2(C=C1)C[C@H](Cl)S2, ΔE 28.1 ± 0.8 kcal/mol, Ea = 62.0 ± 2.2 kcal/mol
* ClC1=CC[C@]2(C=C1)C[C@@H](Cl)S2, ΔE 28.6 ± 0.8 kcal/mol, Ea = 64.3 ± 2.1 kcal/mol
* Cc1ccc(Cl)cc1.S=CCl, ΔE 21.4 ± 0.8 kcal/mol, Ea = 81.3 ± 0.8 kcal/mol
* S[C@]1(Cl)C[C@@]12C=C[C@H](Cl)C=C2, ΔE 40.1 ± 0.8 kcal/mol, Ea = 87.6 ± 0.8 kcal/mol

Start: Cl.ClCCC1CCC1
* CC(CCCl)CCCl, ΔE -22.2 ± 0.6 kcal/mol, Ea = 64.8 ± 0.6 kcal/mol
* CCCl.ClC1CCC1, ΔE 3.4 ± 0.6 kcal/mol, Ea = 73.5 ± 0.6 kcal/mol

Start: NC(O)/C(O)=C1/CCCO1
* N.O=C/C(O)=C1/CCCO1, ΔE 2.8 ± 0.7 kcal/mol, Ea = 45.7 ± 0.7 kcal/mol  (loss of ammonia)
* N=C/C(O)=C1/CCCO1.O, ΔE 5.0 ± 0.7 kcal/mol, Ea = 55.4 ± 0.7 kcal/mol  (loss of water)
* N.O=CC(=O)C1CCCO1, ΔE 8.6 ± 0.7 kcal/mol, Ea = 58.0 ± 0.7 kcal/mol  (loss of ammonia)
* NC=O.O/C=C1\CCCO1, ΔE 5.8 ± 0.7 kcal/mol, Ea = 66.5 ± 0.7 kcal/mol
* N.O/C=C(\O)C1=CCCO1, ΔE 14.8 ± 0.7 kcal/mol, Ea = 73.3 ± 0.7 kcal/mol  (loss of ammonia)

Start: CC1CC(=S)CO1
* C[C@H]1C[C@@H]2S[C@@H]2O1, ΔE -1.7 ± 0.5 kcal/mol, Ea = 45.7 ± 0.5 kcal/mol
* CC1C=C(S)CO1, ΔE 3.8 ± 0.5 kcal/mol, Ea = 56.0 ± 0.5 kcal/mol
* C=COCC(=C)S, ΔE 21.7 ± 0.5 kcal/mol, Ea = 61.1 ± 0.6 kcal/mol
* CC1C=C([S-])C[OH+]1, ΔE 51.4 ± 0.5 kcal/mol, Ea = 64.7 ± 0.5 kcal/mol  (hydrogen shift)
* C=CCC(=S)CO, ΔE 11.8 ± 0.5 kcal/mol, Ea = 69.7 ± 0.5 kcal/mol
* C=C(S)CC(C)=O, ΔE -2.4 ± 0.5 kcal/mol, Ea = 73.5 ± 2.1 kcal/mol
* CCCC(=S)C=O, ΔE 1.4 ± 0.5 kcal/mol, Ea = 89.0 ± 2.1 kcal/mol

Start: CC(Cl)c1ccc(Cl)cc1.FB(F)F
* CC(Cl)c1ccc(F)cc1.FB(F)Cl, ΔE 19.9 ± 1.0 kcal/mol, Ea = 61.7 ± 1.0 kcal/mol
* C[C@H](Cl)C1=C[C@H](F)[C@](Cl)(B(F)F)C=C1, ΔE 53.9 ± 1.0 kcal/mol, Ea = 63.4 ± 1.0 kcal/mol

Start: Fc1ccc(CCCl)cc1
* C=Cc1ccc(F)cc1.Cl, ΔE 16.9 ± 0.7 kcal/mol, Ea = 59.7 ± 0.7 kcal/mol  (loss of hydrogen chloride)

Start: C=C=C(CCO)C(C)P
* CC1=C(CCO)C(C)P1, ΔE -20.1 ± 0.6 kcal/mol, Ea = 49.3 ± 2.1 kcal/mol
* C=CO.CC#CC(C)P, ΔE 19.1 ± 0.6 kcal/mol, Ea = 56.8 ± 0.6 kcal/mol
* C=CP.CC#CCCO, ΔE 22.6 ± 0.6 kcal/mol, Ea = 57.7 ± 0.6 kcal/mol
* CC1=C(C(C)P)CCO1, ΔE -27.5 ± 0.6 kcal/mol, Ea = 58.1 ± 0.6 kcal/mol
* C=C=C(C=C)C(C)P.O, ΔE 9.6 ± 0.6 kcal/mol, Ea = 68.3 ± 0.6 kcal/mol  (loss of water)
* CC(P)C1=CCOCC1, ΔE -23.2 ± 0.6 kcal/mol, Ea = 81.0 ± 0.6 kcal/mol
* C=C=C(C)C(C)P.C=O, ΔE 18.6 ± 0.6 kcal/mol, Ea = 94.4 ± 0.6 kcal/mol  (loss of formaldehyde)

Start: CC(=O)CCC(Cl)CCl
* CC(=O)CC/C=C/Cl.Cl, ΔE 20.2 ± 0.6 kcal/mol, Ea = 59.6 ± 0.6 kcal/mol  (loss of hydrogen chloride)
* CC(=O)C/C=C/CCl.Cl, ΔE 20.2 ± 0.6 kcal/mol, Ea = 61.4 ± 0.6 kcal/mol  (loss of hydrogen chloride)
* C=C(C)O.C=C(Cl)CCl, ΔE 36.6 ± 0.6 kcal/mol, Ea = 64.8 ± 0.6 kcal/mol
* C=C(Cl)CCC(C)=O.Cl, ΔE 17.8 ± 0.6 kcal/mol, Ea = 65.8 ± 0.6 kcal/mol  (loss of hydrogen chloride)
* C=C(O)CCC(Cl)CCl, ΔE 11.7 ± 0.6 kcal/mol, Ea = 69.1 ± 0.7 kcal/mol  ([1,3] hydrogen shift)
* C/C(O)=C/CC(Cl)CCl, ΔE 9.6 ± 0.6 kcal/mol, Ea = 73.5 ± 0.6 kcal/mol  ([1,3] hydrogen shift)
* C[C@]1(O)CC[C@@H](Cl)[C@H]1Cl, ΔE -1.8 ± 0.6 kcal/mol, Ea = 83.7 ± 0.6 kcal/mol